Computed activation energies (electronic energies, gas phase; closed-shell steps only; from a machine-learned potential, ±2 kcal/mol)

Reactions of CNN(SC1CO1)N(C)SCl

| product | barrier (kcal/mol) | kind |
|---|---|---|
| CNN(SCC=O)N(C)SCl | 51.6 |  |